Computed reactions, easiest found (gas phase, electronic energies; relative to the pair in contact; products in contact; closed-shell steps only; machine-learned potential, ±0.6 kcal/mol)

product, barrier, reaction energy (kcal/mol)

N#CC/C=C/C=O.[Cl-]
O=C/C=C/CCl.[C-]#N	55	+41
C=CC(Cl)C=O.[C-]#N	62	+50
C#N.C=C=CC=O.[Cl-]	74	+31

C/C=C/C=O.[Cl-]
CCl.[CH-]=CC=O	94	+56